Easiest calculated reactions found for ClC/C=C/C1CC1, by partner (gas phase, electronic energies; relative to the pair in contact; products in contact; machine-learned potential, ±0.7 kcal/mol)

| partner | products | barrier (kcal/mol) | reaction energy (kcal/mol) |
|---|---|---|---|
| nitronium | O=[N+]([O-])Cl.[CH2+]/C=C/C1CC1 | 0.9 | -13.6 |
| methanethiolate | CSC/C=C/C1CC1.[Cl-] | 4.5 | -36.5 |
| hydronium | Cl.O.[CH2+]/C=C/C1CC1 | 8.0 | +0.1 |
| acetate | CC(=O)OC/C=C/C1CC1.[Cl-] | 13.3 | -11.3 |
| cyanomethanide | C=CC(CC#N)C1CC1.[Cl-] | 13.9 | -41.6 |
| borohydride | B.C/C=C/C1CC1.[Cl-] | 17.0 | -12.8 |
| ammonium | ClCC[CH+]C1CC1.N | 17.3 | +12.9 |
| acetylium | C[C@H](CCl)[C@H](C#[O+])C1CC1 | 46.6 | -20.3 |